Lowest calculated barriers found (electronic energies, gas phase; products apart; closed-shell steps only)

C=NC1=C(Cl)CCO1
* C=NC(=O)C1(Cl)CC1, barrier 56.5 ± 2.1 kcal/mol, ΔE = 0.6 ± 0.6 kcal/mol
* C/N=C1\OCC=C1Cl, barrier 81.3 ± 0.6 kcal/mol, ΔE = -10.7 ± 0.6 kcal/mol
* C=N[C]/C(Cl)=C\CO, barrier 82.0 ± 0.6 kcal/mol, ΔE = 37.2 ± 0.6 kcal/mol

* * *

CS[Si@]1(NS)C[C@H](CCO)C1
* CS/[Si](CC(C)CCO)=N\S, barrier 63.4 ± 0.8 kcal/mol, ΔE = 21.0 ± 0.8 kcal/mol
* CS[Si@@]1(S)C[C@@H](CCO)CN1, barrier 65.6 ± 0.8 kcal/mol, ΔE = -40.5 ± 0.8 kcal/mol
* C=C[C@H]1C[Si@@](NS)(SC)C1.O, barrier 72.2 ± 0.8 kcal/mol, ΔE = 12.0 ± 0.8 kcal/mol
* CS[Si@@]1(NS)C[C@H](C)C[C@H]1O, barrier 84.0 ± 0.8 kcal/mol, ΔE = -10.6 ± 0.8 kcal/mol

* * *

CCCC(CCl)NC
* C=C(CCC)NC.Cl, barrier 62.3 ± 0.6 kcal/mol, ΔE = 11.7 ± 0.6 kcal/mol
* CCC/C=C/Cl.CN, barrier 67.4 ± 0.6 kcal/mol, ΔE = 20.3 ± 0.6 kcal/mol
* CCC/C=N/C.CCl, barrier 82.2 ± 0.6 kcal/mol, ΔE = 17.3 ± 0.6 kcal/mol

* * *

C#CC(COC)[SiH2]C
* C#CC=C.CO[SiH2]C, barrier 36.7 ± 0.6 kcal/mol, ΔE = -8.0 ± 0.6 kcal/mol
* COCC=C=C[SiH2]C, barrier 47.9 ± 0.6 kcal/mol, ΔE = -4.1 ± 0.6 kcal/mol
* C=C=CCOC.C=[SiH2], barrier 60.1 ± 0.6 kcal/mol, ΔE = 52.9 ± 0.6 kcal/mol
* C=C1COCC1[SiH2]C, barrier 82.2 ± 2.1 kcal/mol, ΔE = -30.6 ± 0.6 kcal/mol